Calculated reaction energies (gas phase, electronic energies; reactants and products apart)

# C=C/C=C\C#CCC(O)(O)S

| product | reaction energy (kcal/mol) | kind |
|---|---|---|
| OC(O)(S)CC1=C=CC=CC1 | 12.0 ± 0.8 | ring closure (ring of 6) |

# C=Cc1cc(=O)so1.OC/C(O)=C/S

| product | reaction energy (kcal/mol) | kind |
|---|---|---|
| C[C@H](c1cc(=O)so1)[C@@](O)(C=S)CO | -19.7 ± 1.0 | addition |
| O=C1SOC2=CC[C@H](S)[C@@](O)(CO)[C@H]12 | -27.5 ± 1.0 | [4+2] cycloaddition |
| C=C[C@]1([C@@H](S)C(=O)CO)CC(=O)SO1 | -16.1 ± 1.0 | addition |
| C=C[C@H]1OSC(=O)[C@@H]1[C@](O)(C=S)CO | -5.2 ± 1.0 | addition |
| C=CC1=C[C@](O)([C@H](S)/C(O)=C/O)SO1 | 1.4 ± 1.0 | addition |

# CS/C=C(/C)S.NCCN=S

| product | reaction energy (kcal/mol) | kind |
|---|---|---|
| CS/C=C(/C)S/[SH]=N/CCN | -8.2 ± 2.1 | addition |

# C/C(=C\NCN)C(C)C

| product | reaction energy (kcal/mol) | kind |
|---|---|---|
| C=N.CC(C)C(C)C=N | 17.5 ± 0.6 |  |
| C=N/C=C(\C)C(C)C.N | 10.9 ± 0.6 | loss of ammonia |

# CC1(C=S)CC=CC1

| product | reaction energy (kcal/mol) | kind |
|---|---|---|
| C=CC1CC(C)=CS1 | -2.5 ± 0.6 | [3,3] sigmatropic shift |
| C[C@]12C=C[C@H](C1)SC2 | -11.4 ± 0.6 |  |
| C=C[C@H]1C[C@@]1(C)C=S | 19.8 ± 0.6 | [1,3] shift of a group |
| C[C@]12C=C[C@H](C1)[C@H]2S | 20.9 ± 0.6 |  |
| C=C1CC=CC1.C=S | 30.0 ± 0.6 |  |
| C[C@]12CC[C@H](C1)C2=S | 5.1 ± 0.6 |  |

# CC1=CC2CC2=C1O

| product | reaction energy (kcal/mol) | kind |
|---|---|---|
| C=C1C=CC(C)=C1O | -38.2 ± 0.3 | ring opening |
| CC1=C(O)C2CC2=C1 | 2.4 ± 0.3 | [1,5] hydrogen shift |
| CC1=C(O)C2=C(C1)C2 | 21.2 ± 0.4 | [1,5] hydrogen shift |
| CC1=C(O)C2=CC2C1 | 20.3 ± 0.3 | [1,5] hydrogen shift |

# CCO[C@](C)(F)C[C@H](C)NC

| product | reaction energy (kcal/mol) | kind |
|---|---|---|
| C=C(CC(C)NC)OCC.F | 19.3 ± 0.8 | loss of hydrogen fluoride |
| CCO/C(C)=C/C(C)NC.F | 19.6 ± 0.8 | loss of hydrogen fluoride |
| C=C.CN[C@@H](C)C[C@](C)(O)F | 13.1 ± 0.8 | loss of ethylene |
| CCO.CNC(C)/C=C(/C)F | 23.1 ± 0.8 | loss of ethanol |
| C.CCOC(C)(F)C/C=N/C | 11.2 ± 0.8 | loss of methane |
| C/C=N\C.CCOC(C)(C)F | 16.3 ± 0.8 |  |

# C=N/C(O)=C\SC=O

| product | reaction energy (kcal/mol) | kind |
|---|---|---|
| OC1=NCO[C@H]2S[C@@H]12 | -11.6 ± 0.6 |  |
| O=CSC1CN=C1O | -2.1 ± 0.6 | ring closure (ring of 4) |
| O=CC/N=C(/O)C=S | 1.9 ± 0.6 | [1,5] shift of a group |
| C=NC(O)(C=O)C=S | 10.7 ± 0.6 | [1,3] shift of a group |
| C=NC(=O)CSC=O | -12.7 ± 0.6 | [1,3] hydrogen shift |
| O=CC/N=C(\O)C=S | 2.8 ± 0.6 | [1,5] shift of a group |